Easiest reactions found, calculated (electronic energies, gas phase; ±0.6 kcal/mol)

C=C/C=C1\CCNC1
1. C/C=C\C1=CCNC1; barrier 39.7 kcal/mol; energy change 0.2 kcal/mol  ([1,5] hydrogen shift)
2. C=C[CH-]C1=CC[NH2+]C1; barrier 68.6 kcal/mol; energy change 52.3 kcal/mol  (hydrogen shift)
3. C/C=C/C1=CCNC1; barrier 70.7 kcal/mol; energy change -2.6 kcal/mol  ([1,5] hydrogen shift)

---

CC1(O)N2CC1(C=O)C2
1. CC(O)=[N+]1CC(=C[O-])C1; barrier 24.8 kcal/mol; energy change 3.8 kcal/mol  (ring opening)
2. C=[N+]1C/C(=C/[O-])C1(C)O; barrier 32.4 kcal/mol; energy change 8.7 kcal/mol  (ring opening)
3. CC(=O)C1(C=O)CNC1; barrier 56.6 kcal/mol; energy change -38.5 kcal/mol